[1,3] hydrogen shift: 6 computed examples (electronic energies, gas phase; closed-shell steps only; from a machine-learned potential)

(reaction energy, barrier; kJ/mol)
COc1ccc(/C=N/OC(C)=O)cc1 | C=C(O)O/N=C/c1ccc(OC)cc1 | 94 ± 4 | 306 ± 4
CSC(N=S)C1=CCCO1 | CS/C(=N\S)C1=CCCO1 | -95 ± 9 | 220 ± 9
CC1=C(C(N)=O)CCC1 | CC1=C(C(=N)O)CCC1 | 46 ± 3 | 183 ± 3
O/N=C1/CC(O)=CCSS1 | O=C1CCSS/C(=N\O)C1 | -45 ± 3 | 257 ± 3
N/C=N/OC(=O)COC(F)(F)F | N=CNOC(=O)COC(F)(F)F | 27 ± 4 | 214 ± 4
CC1=NC(F)CC1=S | C=C1NC(F)CC1=S | 11 ± 2 | 310 ± 3